Easiest reactions found, calculated (gas phase, no zero-point energy; products apart; closed-shell steps only; ±0.6 kcal/mol)

**CC(=O)c1cccc(C(F)(F)F)c1**
1. C=C(O)c1cccc(C(F)(F)F)c1; barrier 67.7 kcal/mol, ΔE 11.8 kcal/mol  ([1,3] hydrogen shift)
2. C=C=O.FC(F)(F)c1ccccc1; barrier 87.8 kcal/mol, ΔE 30.3 kcal/mol  (loss of ketene)

* * *

**N#CCC(=O)/N=C/CCl**
1. C=C=NC(CCl)N=C=O; barrier 37.4 kcal/mol, ΔE 14.1 kcal/mol  ([3,3] sigmatropic shift)
2. N#C/C=C(O)\N=C\CCl; barrier 60.5 kcal/mol, ΔE 7.0 kcal/mol  ([1,3] hydrogen shift)
3. N#CC=C=O.N=CCCl; barrier 63.1 kcal/mol, ΔE 29.1 kcal/mol
4. N#CCC(=O)N/C=C/Cl; barrier 65.5 kcal/mol, ΔE -8.4 kcal/mol  ([1,3] hydrogen shift)